Calculated reactions, lowest barriers found (electronic energies, gas phase; closed-shell steps only; from a machine-learned potential, ±0.6 kcal/mol)

Start: CC#C/C=C/C(Br)C=O
→ C=C=C=CCC(Br)C=O: reaction energy 11.7 kcal/mol, Ea = 73.4 kcal/mol
→ CC(=C=C/C=C/Br)C=O: reaction energy -3.9 kcal/mol, Ea = 82.0 kcal/mol
→ CC1=C=C=CC(Br)CO1: reaction energy 29.3 kcal/mol, Ea = 87.5 kcal/mol